Easiest reactions found, calculated (gas phase, no zero-point energy; reactants and products apart; machine-learned potential, ±3 kJ/mol)

COCCC(=O)N=[N+]=[N-].[N-]=[N+]=N
→ COCCC(O)(N=[N+]=[N-])N=[N+]=[N-]: barrier 118 kJ/mol, energy change 5 kJ/mol
→ COCCC1(N=[N+]=[N-])NN=NO1: barrier 131 kJ/mol, energy change 67 kJ/mol
→ COCC/C(O)=N/N=N\N=[N+]=[N-]: barrier 151 kJ/mol, energy change 68 kJ/mol
→ COCCC(=O)N(N=N)N=[N+]=[N-]: barrier 266 kJ/mol, energy change 96 kJ/mol

* * *

CCCC(=O)N=[N+]=[N-].[N-]=[N+]=N
→ CCCC(O)(N=[N+]=[N-])N=[N+]=[N-]: barrier 113 kJ/mol, energy change 1 kJ/mol
→ CCCC1(N=[N+]=[N-])N=NNO1: barrier 195 kJ/mol, energy change 123 kJ/mol
→ CCC=C=O.[N-]=[N+]=N[N+](=N)[NH-]: barrier 371 kJ/mol, energy change 284 kJ/mol

* * *

Br.[N-]=[N+]=NC(=O)Cc1ccco1
→ [N-]=[N+]=NC(O)(Br)Cc1ccco1: barrier 75 kJ/mol, energy change -1 kJ/mol

* * *

Br.CCC(=O)N=[N+]=[N-]
→ CCC(=O)Br.[N-]=[N+]=N: barrier 98 kJ/mol, energy change 20 kJ/mol
→ CCC(=O)NBr.N#N: barrier 148 kJ/mol, energy change -183 kJ/mol

* * *

Br.C=C(C)CC(=O)N=[N+]=[N-]
→ CC(CBr)CC(=O)N=[N+]=[N-]: barrier 167 kJ/mol, energy change -86 kJ/mol

* * *

Cl.[N-]=[N+]=NC(=O)CCO
→ O=C(Cl)CCO.[N-]=[N+]=N: barrier 115 kJ/mol, energy change 20 kJ/mol
→ N=[N+](Cl)/N=C(\[O-])CCO: barrier 202 kJ/mol, energy change 157 kJ/mol

* * *

CC(=O)N=[N+]=[N-].Cl
→ CC(O)(Cl)N=[N+]=[N-]: barrier 99 kJ/mol, energy change 9 kJ/mol
→ CC(=O)Cl.[N-]=[N+]=N: barrier 124 kJ/mol, energy change 27 kJ/mol

* * *

C#CCC(=O)N=[N+]=[N-].C#N
→ C#CCC(=O)n1cnnn1: barrier 112 kJ/mol, energy change -87 kJ/mol
→ C#CCC(=O)n1ncnn1: barrier 145 kJ/mol, energy change -85 kJ/mol